Loss of hydrogen cyanide: 7 computed examples (electronic energies, gas phase; products apart; closed-shell steps only; ±3 kJ/mol)

(barrier, reaction energy; kJ/mol)
CC1(C=N)CCSC1=O>>C#N.CC1CCSC1=O  407  43
N=CC(O)(C=O)CN>>C#N.NCC(O)C=O  372  48
C=NN(O)N=C=O>>C#N.O=C/N=N/O  165  -68
CC(C=N)(CCO)N=O>>C#N.C/C(CCO)=N\O  123  -45
CC(C=N)(CCO)N=O>>C#N.C/C(CCO)=N/O  119  -45
C=NN(C=N)N(C)COS>>C#N.C/N=N\N(C)COS  257  70
C=NN(C=N)N(C)COS>>C#N.CN(COS)NC=N  302  -34